Loss of chloride, calculated (gas phase, electronic energies; products in contact; closed-shell steps only; from a machine-learned potential, ±0.6 kcal/mol)

(barrier, reaction energy; kcal/mol)
C[C@H](Cl)[C@H](O)N(C)C | C=CC(O)[NH+](C)C.[Cl-] | 62.9 | 8.7
CNC1=C(Cl)COCS1 | C/[NH+]=C1\C=COCS1.[Cl-] | 78.7 | 14.3
CC(=N)C1(Cl)CCOC1 | CC(=N)C1=CC[OH+]C1.[Cl-] | 81.9 | 56.0
CCN(CC)C(C)(Cl)CF | C=C(CF)[NH+](CC)CC.[Cl-] | 77.9 | 37.7